Loss of bromide: 4 computed examples (gas phase, no zero-point energy; products in contact; closed-shell steps only; ±0.7 kcal/mol)

(reaction energy; kcal/mol)
- C[C@@H](CBr)[C@@H](N)[C@H](C)SC=N → C=C(C)[C@@H]([NH3+])[C@H](C)SC=N.[Br-]: 3
- O=C(Br)/C=C1/C[C@H]2N[C@H]2C1 → O=C=CC1=C[C@@H]2[NH2+][C@@H]2C1.[Br-]: 19
- C=C(C)[C@H](Br)[C@@H](C)CN → C=C(C)/C=C(/C)C[NH3+].[Br-]: 6
- CO[C@H](C)[C@@](C)(N)CBr → CO[C@H](C)[C@]1(C)C[NH2+]1.[Br-]: 35